[1,5] shift of a group, calculated (gas phase, no zero-point energy; closed-shell steps only; from a machine-learned potential)

barrier in kcal/mol
- C#Cc1nc(=N)[nH]o1 → C#CC(=O)N=C1NN1: 39.9 ± 0.6
- C=C/C(CC)=C(/CC)NO → CCC(=N)/C(=C\CO)CC: 42.0 ± 2.1
- CC1C=CN=C1C(=S)Br → C[C@@H]1C(=C=S)N=C[C@H]1Br: 46.6 ± 0.8
- C=C(F)/C(F)=C\NO → N=C/C(F)=C(/F)CO: 48.8 ± 0.6
- C=C(O)/N=C/C(C)(Cl)CCS → C/C(=C/N=C(/O)CCl)CCS: 49.2 ± 2.1
- C#C/C(Cl)=C(\CS)OC → C=C(OC)C(Cl)=C=CS: 51.9 ± 0.6
- CCC(=C/SC)/N=C1\CC1=N → CC/C(C=S)=N/C1(C)CC1=N: 54.7 ± 0.8
- FC1=CCC2(F)C(S)=C12 → FC1=C2C(S)=C2CC1F: 59.0 ± 0.6
- C=N/C(C)=C(/O)P(C)C → CC/N=C(C)\C(O)=P\C: 61.5 ± 0.7
- C=C1C=C(C)C[SiH]1N → C=C(C)/C=C1/C[SiH]1N: 64.8 ± 0.6
- CC1=C(C)C(C)OC=C1 → CC1=COC(C)C=C1C: 67.0 ± 0.5
- O=C1CON=C1F → O=N/C(F)=C1\CO1: 70.0 ± 0.5